Calculated reactions, lowest barriers found (gas phase, electronic energies; from a machine-learned potential)

reaction, reaction energy, barrier (kcal/mol)
O=C(O)[C@@H](CCl)N[C@@H]1CO1 >> O=C(O)C(CCl)/N=C/CO  -14.2 ± 0.7  35.9 ± 0.7
O=C(O)[C@@H](CCl)N[C@@H]1CO1 >> CC(=O)NC(CCl)C(=O)O  -45.3 ± 0.7  65.3 ± 2.1